Loss of propene, calculated (gas phase, no zero-point energy; relative to separate molecules; closed-shell steps only)

(barrier; kcal/mol)
CC(C)OC#CF | C=CC.O=C=CF | 32.4 ± 0.5
C#CNSCS.C=CCP(C)O | C=C=NSCS.C=CC.CP=O | 49.1 ± 0.8
CC(C)OC(=O)CNCO | C=CC.O=C(O)CNCO | 52.6 ± 0.7
C=CC(C)(O)C(=O)OCCC | C=CC.C=CC(C)(O)C(=O)O | 55.2 ± 0.4
CCCCC(C)=C=C=C(C)Br | C=C(C)C=C=C(C)Br.C=CC | 57.4 ± 0.8
CC(C)OC#CF | C=CC.OC#CF | 59.5 ± 0.5
C=CC/C(N)=N/C | C=CC.CN=C=N | 64.1 ± 0.5
CC(C)C1CC(=O)OC1=O | C=CC.O=C1CC=C(O)O1 | 67.3 ± 0.4
C=CC[C@@H]1C[C@@H]1O | C=CC.OC1C=C1 | 69.9 ± 0.3